Loss of methanethiol: 6 computed examples (gas phase, no zero-point energy; products apart; closed-shell steps only; ±0.7 kcal/mol)

barrier, reaction energy in kcal/mol
CCC(CC)(CS)C(C)C | C/C=C(/CC)C(C)C.CS | 106 | 19
CNC(C)(C=N)SC | C/N=C(\C)C=N.CS | 43 | 15
CS/C(C)=C(\C)CO | C=C=C(C)CO.CS | 86 | 35
CC[C@@H](C)O[C@](C)(NO)SC | CCC(C)O/C(C)=N/O.CS | 41 | 3
COC#C[C@@H](C)[C@](O)(S)SC | COC#CC(C)C(O)=S.CS | 34 | 8
CCC[C@@H](CC)[C@@](F)(S)SC | CCCC(CC)C(F)=S.CS | 39 | 11